Lowest calculated barriers found (gas phase, no zero-point energy; products apart; closed-shell steps only; from a machine-learned potential)

Start: C[C@@H](O)/C(CN)=N/[C@H](C)S
- C[C@@H](O)/C(CN)=[NH+]/[C@H](C)[S-]: barrier 1.63 ± 0.03 eV, ΔE 0.84 ± 0.03 eV  ([1,3] hydrogen shift)
- C/C(S)=N/[C-](C[NH3+])C(C)O: barrier 2.09 ± 0.03 eV, ΔE 1.94 ± 0.03 eV  ([1,5] hydrogen shift)
- C/C=N\C(=C\N)C(C)O.S: barrier 2.17 ± 0.03 eV, ΔE 0.74 ± 0.03 eV  (loss of hydrogen sulfide)
- C[C@@H](O)[C@@]1(N[C@H](C)S)CN1: barrier 2.94 ± 0.03 eV, ΔE 0.62 ± 0.03 eV
- C=C/C(CN)=N/C(C)S.O: barrier 3.06 ± 0.03 eV, ΔE 0.67 ± 0.03 eV  (loss of water)

Start: NB1C=CC=C(P)CC1N
- NB1CC=CC(P)=CC1N: barrier 1.76 ± 0.03 eV, ΔE 0.08 ± 0.03 eV  ([1,5] hydrogen shift)
- NB1C=C[C@H]2P[C@H]2C[C@@H]1N: barrier 1.99 ± 0.09 eV, ΔE 0.05 ± 0.03 eV
- NB1CC=C[C@]2(P)C[C@H]1N2: barrier 2.41 ± 0.03 eV, ΔE 0.85 ± 0.03 eV
- NB1C=CC[C@]2(P)C[C@H]1N2: barrier 3.03 ± 0.03 eV, ΔE 0.59 ± 0.03 eV
- NB1[C@H]2CC(P)=CC[C@@H]1N2: barrier 3.50 ± 0.03 eV, ΔE 0.84 ± 0.03 eV
- C/C(P)=C\C=C/B(N)C=N: barrier 4.18 ± 0.03 eV, ΔE 0.70 ± 0.03 eV

Start: CC[C@H]1OCBC[C@]1(O)C=N
- C/C=C\C1(C=N)C[BH-](CO)[OH+]1: barrier 3.11 ± 0.03 eV, ΔE 0.53 ± 0.03 eV
- CCCOCBCC(=O)C=N: barrier 4.21 ± 0.03 eV, ΔE 0.46 ± 0.03 eV

Start: C[C@@H](O)[C@@H](C)[C@@](N)(S)NO
- C[C@@H](O)[C@@H](C)[C@@]([NH3+])([S-])NO: barrier 1.19 ± 0.03 eV, ΔE 0.40 ± 0.03 eV  ([1,3] hydrogen shift)
- C[C@@H](O)[C@@H](C)C(=N)NO.S: barrier 1.47 ± 0.03 eV, ΔE 0.25 ± 0.03 eV  (loss of hydrogen sulfide)
- C[C@@H](O)[C@@H](C)/C(S)=N\O.N: barrier 2.41 ± 0.03 eV, ΔE 0.11 ± 0.03 eV  (loss of ammonia)
- C[C@@H](O)[C@@H](C)C(=N)S.NO: barrier 2.47 ± 0.03 eV, ΔE 0.59 ± 0.03 eV

Start: C=CSC1CB1C
- C=CSC(=C)BC: barrier 1.31 ± 0.02 eV, ΔE -0.50 ± 0.02 eV
- CB1C=C1.CC=S: barrier 1.59 ± 0.02 eV, ΔE 0.42 ± 0.02 eV
- C=C/[S+]=C\C=[BH-]/C: barrier 1.71 ± 0.02 eV, ΔE -0.61 ± 0.02 eV
- C=BCCSC=C: barrier 2.21 ± 0.02 eV, ΔE 0.37 ± 0.02 eV

Start: CC=C=C(C)C(O)CC
- CC#CCC.CCC=O: barrier 1.87 ± 0.02 eV, ΔE 0.58 ± 0.02 eV
- CC=C=C(C)/C=C/C.O: barrier 2.99 ± 0.02 eV, ΔE 0.40 ± 0.02 eV  (loss of water)
- CC=C=CC.CCC=O: barrier 3.59 ± 0.02 eV, ΔE 0.67 ± 0.02 eV
- CC.CC=C=C(C)C=O: barrier 3.86 ± 0.02 eV, ΔE 0.40 ± 0.02 eV  (loss of ethane)

Start: N[C@H](CCCl)CO[C@@H](O)CS
- NC(CO)CCCl.O=CCS: barrier 2.02 ± 0.03 eV, ΔE 0.58 ± 0.03 eV
- NC(CCCl)CO/C=C\S.O: barrier 3.03 ± 0.03 eV, ΔE 0.81 ± 0.03 eV  (loss of water)
- C=C(N)CCCl.OC(O)CS: barrier 3.29 ± 0.03 eV, ΔE 0.30 ± 0.03 eV
- OC[C@@H](CCCl)N[C@@H](O)CS: barrier 3.67 ± 0.03 eV, ΔE 0.08 ± 0.03 eV

Start: CC1=C(Br)C(F)C1
- C=C(C)/C(Br)=C/F: barrier 1.44 ± 0.02 eV, ΔE -0.09 ± 0.02 eV  (ring opening)
- CC1(F)CC=C1Br: barrier 2.71 ± 0.02 eV, ΔE 0.02 ± 0.02 eV  ([1,3] shift of a group)
- C=C1CC=C1Br.F: barrier 2.83 ± 0.02 eV, ΔE 0.75 ± 0.02 eV  (loss of hydrogen fluoride)
- C[C@]12C[C@@H]1[C@]2(F)Br: barrier 3.25 ± 0.02 eV, ΔE 0.87 ± 0.02 eV
- CC1=C(Br)C=C1.F: barrier 3.45 ± 0.02 eV, ΔE 2.25 ± 0.02 eV  (loss of hydrogen fluoride)
- CC1=C(Br)C1CF: barrier 4.12 ± 0.02 eV, ΔE 1.25 ± 0.02 eV

Start: C=C=C(C)/C(O)=C/C(C)(N)N
- C=C=C(C)C(=O)/C=C(/C)N.N: barrier 2.09 ± 0.03 eV, ΔE -0.26 ± 0.03 eV  (loss of ammonia)
- C#C/C(C)=C(\O)CC(C)(N)N: barrier 3.48 ± 0.03 eV, ΔE 0.01 ± 0.03 eV  ([1,5] hydrogen shift)

Start: C=NC1OC[SiH2]1
- C/N=C\OC=[SiH2]: barrier 2.74 ± 0.09 eV, ΔE 0.73 ± 0.02 eV
- C=N/C=[SiH]\CO: barrier 3.08 ± 0.02 eV, ΔE 0.49 ± 0.02 eV

Start: CPC(C)=C=CF
- C/P=C(C)/C=C\F: barrier 1.90 ± 0.02 eV, ΔE -0.72 ± 0.02 eV  ([1,3] hydrogen shift)
- C=P.CC#CCF: barrier 1.92 ± 0.02 eV, ΔE 1.25 ± 0.02 eV
- C/P=C(C)\C=C\F: barrier 2.20 ± 0.03 eV, ΔE -0.76 ± 0.02 eV  ([1,3] hydrogen shift)
- CC1=P(C)=C1CF: barrier 2.52 ± 0.09 eV, ΔE -0.23 ± 0.02 eV
- C#C/C(C)=P/C.F: barrier 2.70 ± 0.02 eV, ΔE 0.37 ± 0.02 eV  (loss of hydrogen fluoride)
- C#CC(=C)PC.F: barrier 2.89 ± 0.02 eV, ΔE 0.49 ± 0.02 eV  (loss of hydrogen fluoride)
- C#C/C(C)=P\C.F: barrier 2.90 ± 0.02 eV, ΔE 0.26 ± 0.02 eV  (loss of hydrogen fluoride)

Start: CN=C=NC#CCN
- C=C=C=N/C(N)=N/C: barrier 2.68 ± 0.02 eV, ΔE -0.22 ± 0.02 eV  ([1,5] shift of a group)
- C=NC1=NC/1=C\CN: barrier 2.77 ± 0.02 eV, ΔE 0.64 ± 0.02 eV
- NCC=C=NC1=NC1: barrier 3.12 ± 0.02 eV, ΔE 0.63 ± 0.02 eV
- C#CCN.C=NC#N: barrier 3.56 ± 0.02 eV, ΔE 0.52 ± 0.02 eV
- CN=C=N/C=C1\CN1: barrier 3.73 ± 0.09 eV, ΔE 0.16 ± 0.02 eV